Calculated relative energies of isomers, kcal/mol (electronic energies, gas phase; best shapes found)

| isomer | energy |
|---|---|
| C/C(CCCl)=N\P | 0.0 |
| CC1(Cl)CCN1P | 6.5 ± 0.5 |
| C=C(Cl)CCNP | 7.6 ± 0.5 |

| isomer | energy |
|---|---|
| N/C(CS)=C(\F)C(=S)OO | 0.0 |
| C=C(N)/C(F)=C(/OO)SS | 17.8 ± 0.7 |
| CC1(N)C(F)=C(OO)S1=S | 23.9 ± 0.7 |

| isomer | energy |
|---|---|
| CC(=O)COS(=O)(=O)O | 0.0 |
| CC1(O)COS(=O)(=O)O1 | 1.7 ± 0.6 |
| C/C(O)=C/OS(=O)(=O)O | 12.9 ± 0.6 |
| C=C(O)COS(=O)(=O)O | 15.5 ± 0.6 |

| isomer | energy |
|---|---|
| COC(=O)OCCO | 0.0 |
| COCCOC(=O)O | 0.9 ± 0.3 |
| COC1(O)OCCO1 | 11.5 ± 0.3 |